Calculated reactions, lowest barriers found (gas phase, electronic energies; relative to separate molecules; products apart, ions in contact; closed-shell steps only; machine-learned potential)

reaction, barrier, reaction energy (kJ/mol)
CC1(c2ccc(F)cc2)OCCO1 -> C/C(OCC=O)=C1\C=CC(F)=CC1 | 294 ± 4 | 159 ± 4
CC1(c2ccc(F)cc2)OCCO1 -> CC(=O)c1ccc(F)cc1.CC=O | 343 ± 4 | 16 ± 4
CC1(c2ccc(F)cc2)OCCO1 -> CC(OCC=O)c1ccc(F)cc1 | 350 ± 9 | 37 ± 4
CC1(c2ccc(F)cc2)OCCO1 -> CC1(c2cc#ccc2)OCCO1.F | 417 ± 4 | 315 ± 4
C/C=C\C(=O)F.C=NCC(C)C -> CC(C)/C=N/CC(C)CC(=O)F | 129 ± 4 | -121 ± 4
C/C=C\C(=O)F.C=NCC(C)C -> CC(/C=N/CC(C)C)/C=C(\O)F | 210 ± 4 | -40 ± 4
C/C=C/C(=O)OC(C)N -> C/C=C/C(=O)O.C=CN | 152 ± 3 | 80 ± 3
C/C=C/C(=O)OC(C)N -> C=COC(=O)/C=C/C.N | 334 ± 3 | 99 ± 3
C/C=C/C(=O)OC(C)N -> CC(N)O.CC=C=C=O | 363 ± 3 | 233 ± 3
C#CC(C)[O-] -> CC=O.[C-]#C | 54 ± 1 | 42 ± 1
C#CC(C)[O-] -> C#CC([CH2-])O | 161 ± 1 | 102 ± 1
C#CC(C)[O-] -> [C-]#CC(C)O | 181 ± 1 | 2 ± 1
C#CC(C)[O-] -> CC1[C-]=CO1 | 189 ± 1 | 91 ± 1
C#CC(C)[O-] -> [CH-]=C=C(C)O | 209 ± 1 | 48 ± 1
C/C=C\C(C)[SiH3] -> C=C/C=C/C.[SiH4] | 245 ± 2 | 107 ± 2
C/C=C\C(C)[SiH3] -> C.C=C/C=C/[SiH3] | 322 ± 9 | 67 ± 2
C/C=C\C(C)[SiH3] -> C.C=C/C=C\[SiH3] | 339 ± 9 | 73 ± 2
N#CC(=C=S)C1C=CC1 -> C=C/C=C/C(=C=S)C#N | 125 ± 3 | -61 ± 3
N#CC(=C=S)C1C=CC1 -> C=C/C=C\C(=C=S)C#N | 171 ± 3 | -49 ± 3
N#CC(=C=S)C1C=CC1 -> S=C=C=C=NC1C=CC1 | 212 ± 3 | 80 ± 3
C1=CC2(CC2)N=C1 -> C1=CN2CCC2=C1 | 140 ± 2 | 16 ± 2
C1=CC2(CC2)N=C1 -> C/C=C1\C=CC=N1 | 223 ± 9 | -44 ± 2
C1=CC2(CC2)N=C1 -> C=CC1C=CC=N1 | 223 ± 2 | 0 ± 2
C1=CC2(CC2)N=C1 -> C=Cc1ccc[nH]1 | 283 ± 2 | -86 ± 2
C1=CC2(CC2)N=C1 -> CCC1=C=CC=N1 | 319 ± 2 | 259 ± 9
C1=CC2(CC2)N=C1 -> [C-]#[N+]C1(C=C)CC1 | 366 ± 2 | 107 ± 2
C=NC(=O)C(Cl)CC -> C/C=C/Cl.CN=C=O | 216 ± 2 | 39 ± 2
C=NC(=O)C(Cl)CC -> C=NC(=O)/C=C/C.Cl | 237 ± 2 | 58 ± 2
C=NC(=O)C(Cl)CC -> CCC1(Cl)O/C1=N/C | 271 ± 2 | 118 ± 2
C=NC(=O)C(Cl)CC -> C=N/C(O)=C(\Cl)CC | 300 ± 2 | 60 ± 2
C=NC(=O)C(Cl)CC -> OC1=NCCCC1Cl | 337 ± 2 | -70 ± 2
C=NC(=O)C(Cl)CC -> CCC(Cl)CN=C=O | 343 ± 2 | -74 ± 2
CCN1CC1F.[SiH3]CC=S -> CCN([SiH2]CC=S)C(C)F | 231 ± 3 | -258 ± 3
CCCC1C=C(F)SS1 -> CCC/C=C\C(F)=S=S | 135 ± 3 | 71 ± 3
CCCC1C=C(F)SS1 -> CCC/C(S)=C/C(F)=S | 237 ± 9 | 1 ± 3
CCCC1C=C(F)SS1 -> CCCC(=S)CC(F)=S | 261 ± 9 | 26 ± 3
CC(=O)[C@H]1OCC[C@H]1C -> C=C(O)[C@H]1OCC[C@H]1C | 291 ± 2 | 41 ± 2
CC(=O)[C@H]1OCC[C@H]1C -> C/C(O)=C1\OCCC1C | 292 ± 2 | 41 ± 2
CC(=O)[C@H]1OCC[C@H]1C -> CC(=O)/C=C(/C)CCO | 353 ± 2 | 23 ± 2
CC(=O)[C@H]1OCC[C@H]1C -> C=C[C@@H](C)[C@H](O)C(C)=O | 354 ± 2 | 26 ± 2
CC(=O)[C@H]1OCC[C@H]1C -> C[C@@]1(O)C[C@@H]2CCO[C@@H]21 | 384 ± 2 | 49 ± 2
C/C(=N/CBr)N(C)CF -> C=N/C(C)=N/C.FCBr | 206 ± 3 | 105 ± 3
C/C(=N/CBr)N(C)CF -> C/N=C(C)/N=C\Br.CF | 330 ± 3 | 79 ± 3